Isomers by computed energy, kcal/mol (gas phase, electronic energies; best shapes found; from a machine-learned potential)

| isomer | energy |
|---|---|
| N[C@@H]1OC[C@@H](O)[C@@]1(F)NS | 0.0 |
| N=C[C@](F)(NS)[C@H](O)CO | 14.1 ± 0.8 |
| N[C@H](OCC=O)[C@H](F)NS | 14.3 ± 0.7 |

| isomer | energy |
|---|---|
| CC[C@@H]1S[C@](C)(CC)C[C@H]1F | 0.0 |
| CC/C=C(\F)CC(C)(S)CC | 17.9 ± 0.8 |
| C=C(CC)C[C@@H](F)[C@@H](S)CC | 20.3 ± 0.8 |

| isomer | energy |
|---|---|
| OC(=S)C1=NSC1F | 0.0 |
| OC1SN=C1C(F)=S | 5.4 ± 2.1 |
| OC(F)C(=C=S)N=S | 18.9 ± 2.1 |
| O/C(F)=C(/C#[S+])[N-]S | 41.3 ± 2.1 |

| isomer | energy |
|---|---|
| CCC1=C(N)C(C)(F)N=C1 | 0.0 |
| CCC1=C(N)C(C)=NC1F | 1.0 ± 0.7 |
| CCc1cn(F)c(C)c1N | 48.0 ± 0.7 |

| isomer | energy |
|---|---|
| C=COC(N)C#N | 0.0 |
| NC=C=NCC=O | 18.3 ± 0.5 |
| NCC#[N+]/C=C\[O-] | 25.2 ± 0.5 |

| isomer | energy |
|---|---|
| CC(=O)[C@@H](C)[C@H](O)Br | 0.0 |
| C/C(O)=C(\C)C(O)Br | 8.3 ± 0.6 |
| C=C(O)[C@@H](C)[C@H](O)Br | 11.7 ± 0.6 |
| C/C(O)=C(/C)C(O)Br | 12.0 ± 0.6 |